Computed reactions, easiest found (electronic energies, gas phase; reactants and products apart; closed-shell steps only)

reaction, reaction energy, barrier (kcal/mol)
C=C(OC1=NC1)[C@]1(N)C[C@@H]1O >> C/C(OC1=NC1)=C(\N)CC=O  -18.5 ± 0.8  41.8 ± 0.8
C=C(OC1=NC1)[C@]1(N)C[C@@H]1O >> C=C(OC1=NC1)C(N)CC=O  -12.6 ± 0.8  75.8 ± 0.8
C=C(OC1=NC1)[C@]1(N)C[C@@H]1O >> C[C@@]1(OC2=NC2)N[C@]12C[C@@H]2O  16.9 ± 0.8  83.7 ± 0.8
C=C(OC1=NC1)[C@]1(N)C[C@@H]1O >> C=C(OC1=NC1)C1(N)C=C1.O  38.8 ± 0.8  84.2 ± 0.8
CCOON(CBO)SS >> C=NSS.CCOOBO  -38.0 ± 0.7  21.3 ± 0.8
CCOON(CBO)SS >> CCOO.OB/C=N/SS  -13.4 ± 0.7  38.7 ± 2.1
N=C(F)N=C=S.NCC(O)N=O >> NC/C(O)=N/OS[C]/N=C(\N)F  -2.4 ± 0.8  24.6 ± 0.8
CCCC(S)CC#CCN >> C=C=CCN.CCCC=S  23.8 ± 0.7  47.0 ± 0.7
CCCC(S)CC#CCN >> CC/C=C\CC#CCN.S  22.1 ± 0.7  73.5 ± 0.7
CCCC(S)CC#CCN >> CCC.NCC#CCC=S  24.9 ± 0.7  83.0 ± 0.7
CCCC(S)CC#CCN >> C#CCC(S)CCC.C=N  23.6 ± 0.7  84.1 ± 0.7
CCCC(S)CC#CCN >> CCCC(C#CCN)CS  0.1 ± 0.7  90.7 ± 0.7
CC1CCCN(C)N1C=O >> C=NCCCC(C)/N=C/O  2.1 ± 0.7  58.5 ± 0.7
CC1CCCN(C)N1C=O >> C=CCCCN(C)/N=C/O  28.5 ± 0.7  71.8 ± 0.7
C[C@H]1CN1[C@H](N)[C@](C)(N)O >> CC(=O)[C@@H](N)N1C[C@@H]1C.N  8.3 ± 0.7  38.9 ± 0.7
C[C@H]1CN1[C@H](N)[C@](C)(N)O >> CC(=N)[C@@H](N)N1C[C@@H]1C.O  12.2 ± 0.7  51.8 ± 0.7